Lowest calculated barriers found (electronic energies, gas phase; relative to separate molecules; products apart, ions in contact; machine-learned potential)

C#C/N=C\S.F/C(S)=C/P

| product | barrier (kcal/mol) | reaction energy (kcal/mol) | kind |
|---|---|---|---|
| F[C-]1[SH+]C(/N=C\S)=CC1P | 29.9 ± 2.1 | +14.2 ± 0.7 | [3+2] cycloaddition |
| F[C@@]1(S)[C@H](P)C=C=N[C@H]1S | 31.5 ± 0.7 | -13.6 ± 0.7 | [4+2] cycloaddition |

---

C[C@@H]1C[Si@]1(C)C=O

| product | barrier (kcal/mol) | reaction energy (kcal/mol) | kind |
|---|---|---|---|
| C=CC[SiH](C)C=O | 51.2 ± 0.5 | -8.2 ± 0.5 |  |

---

C=C(C)/C(=C\C)OCC

| product | barrier (kcal/mol) | reaction energy (kcal/mol) | kind |
|---|---|---|---|
| C=CC(OCC)=C(C)C | 39.4 ± 0.4 | 0.0 ± 0.4 | [1,5] hydrogen shift |
| C=C.C=C(C)C(=O)CC | 48.9 ± 0.4 | +5.0 ± 0.4 | loss of ethylene |
| C=C(C)C#CC.CCO | 77.0 ± 0.4 | +27.8 ± 0.4 | loss of ethanol |
| C.C=C=C(C=C)OCC | 98.0 ± 0.4 | +34.1 ± 0.4 | loss of methane |

---

C1NC2=C1N=NN2.C=NC(O)=C=S

| product | barrier (kcal/mol) | reaction energy (kcal/mol) | kind |
|---|---|---|---|
| OC1=NC[C@@]23NC[C@@]2(N=NN3)C1=S | 8.4 ± 0.9 | -75.5 ± 0.9 | [4+2] cycloaddition |
| C=NC(=O)C(=S)[C@@]12NC[C@@H]1N=NN2 | 21.5 ± 0.9 | -60.8 ± 0.9 | addition |
| C/N=C(/O)C#[S+].C1[N-]C2=C1N=NN2 | 31.9 ± 2.2 | +20.4 ± 2.2 | hydrogen transfer between molecules |